Calculated reactions and barriers (electronic energies, gas phase; closed-shell steps only; ±0.03 eV)

reactant: CC1=CC[N:1](C)[N:2](C)[CH2:3]1
product: CC(=C/C[NH:1]C)/[CH:3]=[N:2]\C
bonds: broken N1–N2, C3–H4; formed N1–H4
barrier: 2.72 eV
reaction energy: -0.21 eV

reactant: CC1=C[CH2:1]N(C)[N:2](C)C1
product: CC1=C[CH-:1]N(C)[NH+:2](C)C1
bonds: broken C1–H3; formed N2–H3
barrier: 2.85 eV
reaction energy: 2.52 eV

reactant: CC1=CC[N:1]([CH3:2])[N:3](C)C1
product: C/C(=C/C[N:1]=[CH2:2])C[NH:3]C
bonds: broken N1–N3, C2–H4; formed N3–H4
barrier: 2.97 eV
reaction energy: -0.14 eV

reactant: CC1=CC[N:1](C)[N:2]([CH3:3])C1
product: C/C(=C/C[NH:1]C)C[N:2]=[CH2:3]
bonds: broken N1–N2, C3–H4; formed N1–H4
barrier: 3.07 eV
reaction energy: -0.14 eV